Calculated relative energies of isomers, kcal/mol (gas phase, no zero-point energy; best shapes found; ±0.8 kcal/mol)

| isomer | energy |
|---|---|
| S=C1[SiH2]C[C@@]2(Br)[C@H](CCS)[C@@H]12 | 0.0 |
| S=C=C[SiH2]C/C(Br)=C/CCS | 4.4 |
| S=C/C=[SiH]\C/C(Br)=C/CCS | 21.0 |
| SCC/C=C(\Br)C[SiH2]C1=CS1 | 33.7 |
| SC=C=[SiH]C/C(Br)=C/CCS | 37.4 |

| isomer | energy |
|---|---|
| Cc1ccc(C(=O)CBr)cc1 | 0.0 |
| Cc1ccc(C(Br)C=O)cc1 | 6.4 |
| Cc1ccc([C@@H]2O[C@H]2Br)cc1 | 25.7 |
| CC12C=CC(=CC(Br)O1)C=C2 | 88.0 |

| isomer | energy |
|---|---|
| CC(=S)C(Br)CF | 0.0 |
| C[C@@]1(Br)S[C@@H]1CF | 0.7 |
| C/C(Br)=C(\S)CF | 2.1 |
| C=C(Br)C(S)CF | 4.7 |
| CC(S)(Br)/C=C/F | 5.5 |

| isomer | energy |
|---|---|
| COC/[NH+]=C(/C)COC | 0.0 |
| C=C(COC)[NH2+]COC | 10.9 |
| COC/C(C)=N\C[OH+]C | 20.2 |